Easiest reactions found, calculated (gas phase, electronic energies; products apart; machine-learned potential, ±2 kJ/mol)

Reactions of C=CC(Br)O/C=C/F
* O=CC(F)C/C=C/Br, activation energy 148 kJ/mol; ΔE = -83 kJ/mol
* Br.C=C=CO/C=C/F, activation energy 214 kJ/mol; ΔE = +142 kJ/mol
* C/C=C/Br.O=C=CF, activation energy 227 kJ/mol; ΔE = +75 kJ/mol
* C=C=CBr.O=CCF, activation energy 252 kJ/mol; ΔE = +84 kJ/mol
* C=CC(=O)Br.C=CF, activation energy 281 kJ/mol; ΔE = -31 kJ/mol
* C#COC(Br)C=C.F, activation energy 351 kJ/mol; ΔE = +131 kJ/mol